Calculated reactions (gas phase, electronic energies; relative to separate molecules; ±0.6 kcal/mol)

reactant: CN.NCC1CO1
product: CNC(CN)CO
barrier: 46.4 kcal/mol